[3+2] cycloaddition: 4 computed examples (gas phase, no zero-point energy; relative to separate molecules; ±0.7 kcal/mol)

(reaction energy; kcal/mol)
- N=CC(N)=O.O=[O+][O-] → NC(=O)C1NOOO1: -22.7
- N=CCC(=O)O.O=[O+][O-] → O=C(O)CC1NOOO1: -26.6
- C=[N+](C)[O-].CC(C)(C)C=N → CN1CNC(C(C)(C)C)O1: -25.5
- C=[N+](C)[O-].CP(C)C=N → CN1CC(P(C)C)NO1: 1.6